Easiest reactions found, calculated (electronic energies, gas phase; relative to separate molecules; closed-shell steps only; ±3 kJ/mol)

C=CCC1=CC(=O)NC1=O.c1ccncc1

| product | barrier (kJ/mol) | reaction energy (kJ/mol) | kind |
|---|---|---|---|
| O=C1C=C(C[C@@H]2C[C@H]3C=C[C@@H]2C=N3)C(=O)N1 | 124 | -26 | [4+2] cycloaddition |

* * *

C=C1NC1NC.S=C1ON2NN12

| product | barrier (kJ/mol) | reaction energy (kJ/mol) | kind |
|---|---|---|---|
| CN[C@@H]1N=C1C[C@]1(S)ON2NN21 | 84 | -84 | addition |

* * *

C1=CN[C@@H]2CCC[C@@H]2N1

| product | barrier (kJ/mol) | reaction energy (kJ/mol) | kind |
|---|---|---|---|
| CCCC1C=NC=CN1 | 395 | 39 |  |
| C1=C\NCCCC\C=N/1 | 408 | 77 |  |